Isomers by computed energy, kJ/mol (gas phase, electronic energies; best shapes found)

S=C(Cl)C1=CCCCC1Br  0
S/C(Cl)=C1/C=CCCC1Br  13 ± 3
S/C(Cl)=C1\C=CCCC1Br  14 ± 3
C=C[C@@H](Br)[C@H](C=C)C(=S)Cl  126 ± 3

CP(C)/N=C/OC(=O)CC(F)F  0
CP(C)/C=N/OC(=O)CC(F)F  156 ± 4
CP(C)/C=N/O/C(O)=C/C(F)F  238 ± 4

C=C/C(=C\O)CO  0
C=CC1(CO)CO1  60 ± 1
C=C=C(CO)CO  78 ± 1
C[C@@H]1OC[C@]12CO2  102 ± 1

CC1CSC(=O)CS1  0
CC1CSC(O)=CS1  58 ± 2
C=C(C)SCC(O)=S  83 ± 2
CC(CS)SC=C=O  104 ± 2
C=C(C)S/C=C(/O)S  127 ± 2
C/C=C/S/C(O)=C\S  143 ± 2
C=CCSC(O)C=S  156 ± 2

FC(CBr)c1ccccc1  0
FC(CBr)=C1C=CCC=C1  109 ± 3
F[C@@H]1[C@@H](Br)C12C=CCC=C2  189 ± 3

C=C(C)C(F)CC(=O)OC  0
C=CCC(F)CC(=O)OC  8 ± 3
COC(=O)CC(F)C1CC1  29 ± 3

CC(=O)NC(F)COC(C)=O  0
CC(=O)OCC(F)/N=C(\C)O  60 ± 3
CC(=O)N(C(C)=O)C(F)CO  65 ± 3
CC1=N[C@@H](F)CO[C@@](C)(O)O1  114 ± 3
C=C(O)OCC(F)NC(C)=O  129 ± 3

CS(=O)(=O)C(F)CO  0
CS1(=O)(O)OCC1F  184 ± 2
C=S(=O)(O)C(F)CO  195 ± 2
CS(=O)(O)=C(F)CO  217 ± 2

O=C1CNC(=O)C1F  0
O=C(F)C1NCC1=O  69 ± 2
O=C(F)/C=[NH+]/C=C/[O-]  86 ± 2
O=C1CN/C1=C(/O)F  144 ± 2
O=C=CN/C=C(\O)F  180 ± 2
O=C(F)[C@@H]1N2C[C@@]12O  185 ± 2

COC1CCCCO1  0
COCCCCC=O  41 ± 1
C=CCCC(O)OC  49 ± 1
CO/C=C\CCCO  81 ± 1